Calculated barriers (gas phase, electronic energies; ±0.7 kcal/mol)

OC[CH:1](P)/N=C1\[CH2:2][O:3]1>>OC/[C:1](P)=N/C([CH3:2])=[O:3]
broken C1–H4, C2–O3; formed C2–H4
Ea = 36.5 kcal/mol


C#CC1=[CH:1]OC[N:2]1[N:3]=[NH:4]>>C#CC1=[N:2]CO[CH2:1]1.[N:3]#[N:4]
broken N2–N3, N4–H5; formed C1–H5
Ea = 11.3 kcal/mol


CC(C)(C)/[O+:2]=[CH:1]/C=C\B(O)[OH:3]>>CC(C)(C)[OH+:2][CH:1]1C=CB(O)[O:3]1
broken O3–H4; formed C1–O3, O2–H4
Ea = 36.2 kcal/mol